Computed reactions, easiest found (gas phase, no zero-point energy; products apart)

reaction, barrier, reaction energy (kcal/mol)
C=C(F)[C@@](C)(Br)[C@](C)(O)OC >> C/C(F)=C(\C)Br.COC(C)=O  41.9 ± 0.8  -6.3 ± 0.8
C=C(F)[C@@](C)(Br)[C@](C)(O)OC >> C=C(F)C(C)(Br)C(C)=O.CO  44.3 ± 0.8  +10.0 ± 0.8
C=C(F)[C@@](C)(Br)[C@](C)(O)OC >> C/C(F)=C(/C)Br.COC(C)=O  44.5 ± 0.8  -7.3 ± 0.8
C=C(F)[C@@](C)(Br)[C@](C)(O)OC >> COC(C)(O)/C(C)=C(/F)CBr  46.3 ± 2.2  -2.3 ± 0.8
C=C(F)[C@@](C)(Br)[C@](C)(O)OC >> C=C(F)[C@](C)(OC)[C@@](C)(O)Br  53.3 ± 0.8  +1.4 ± 0.8
C=C(F)[C@@](C)(Br)[C@](C)(O)OC >> Br.C=C(F)C(=C)C(C)(O)OC  57.3 ± 0.8  +18.1 ± 0.8
C=C(F)[C@@](C)(Br)[C@](C)(O)OC >> CO[C@@]1(C)O[C@](C)(F)[C@@]1(C)Br  63.6 ± 0.8  -7.4 ± 0.8
C=C(F)[C@@](C)(Br)[C@](C)(O)OC >> C=C(F)C(C)Br.COC(C)=O  67.4 ± 0.8  -6.0 ± 0.8
C=C(F)[C@@](C)(Br)[C@](C)(O)OC >> C=C(F)C(C)(Br)C(=C)OC.O  68.0 ± 0.8  +17.1 ± 0.8
C=C(F)[C@@](C)(Br)[C@](C)(O)OC >> C.C=C(F)C(C)(Br)C(=O)OC  81.8 ± 0.8  -3.5 ± 0.8